Computed reactions and their energies (electronic energies, gas phase; products apart; closed-shell steps only; from a machine-learned potential)

Reactant: C=C1[C@H](C)CNS[C@@H]1C
Product: C/C=C(\C)C(C)CN=S
Reaction energy: +30 ± 2 kcal/mol

Reactant: C=C1[C@H](C)CNS[C@@H]1C
Product: C=C(C(C)=S)C(C)CN
Reaction energy: +5 ± 1 kcal/mol

Reactant: C=C1[C@H](C)CNS[C@@H]1C
Product: C=C1CCSNCC1C
Reaction energy: +5 ± 1 kcal/mol

Reactant: C=C1[C@H](C)CNS[C@@H]1C
Product: C=C1C(C)SNC1(C)C
Reaction energy: 0 ± 1 kcal/mol

Reactant: C=C1[C@H](C)CNS[C@@H]1C
Product: C=NSC(C)C(=C)CC
Reaction energy: +17 ± 1 kcal/mol

Reactant: C=C/C(=C(\C)S)C(N)O
Product: C=C/C(=C\N)C(C)=S.O
Reaction energy: +4 ± 1 kcal/mol

Reactant: C=C/C(=C(\C)S)C(N)O
Product: C=C(S)/C(=C\C)C(N)O
Reaction energy: -1 ± 1 kcal/mol

Reactant: C=C/C(=C(\C)S)C(N)O
Product: C[C@@]1(S)CC=C1[C@H](N)O
Reaction energy: +6 ± 1 kcal/mol

Reactant: C=C/C(=C(\C)S)C(N)O
Product: C=C/C(C=N)=C(\C)S.O
Reaction energy: +8 ± 1 kcal/mol

Reactant: C=C/C(=C(\C)S)C(N)O
Product: CC=C=C(C)S.N=CO
Reaction energy: +22 ± 1 kcal/mol

Reactant: C=C/C(=C(\C)S)C(N)O
Product: C/C(S)=C1\CCOC1N
Reaction energy: -12 ± 1 kcal/mol

Reactant: C=C(F)C1C=CN1
Product: C=C(F)/C=C/C=N
Reaction energy: -23 ± 1 kcal/mol

Reactant: C=C(F)C1C=CN1
Product: FC1=CNC=CC1
Reaction energy: -35 ± 1 kcal/mol

Reactant: C=C(F)C1C=CN1
Product: F[C@@H]1C[C@H]2C=N[C@@H]12
Reaction energy: -1 ± 1 kcal/mol

Reactant: C=C(F)C1C=CN1
Product: C#CC1C=CN1.F
Reaction energy: +28 ± 1 kcal/mol

Reactant: C=C(F)C1C=CN1
Product: C=C=C1C=CN1.F
Reaction energy: +27 ± 1 kcal/mol

Reactant: C=C(SC)C(=C)C(N)=O
Product: CSC1=C(C(N)=O)CC1
Reaction energy: +4 ± 1 kcal/mol

Reactant: C=C(SC)C(=C)C(N)=O
Product: C=C(SC)C(=C)C(=N)O
Reaction energy: +12 ± 1 kcal/mol

Reactant: C=C(SC)C(=C)C(N)=O
Product: C=[S+][C-](C)C(=C)C(N)=O
Reaction energy: +30 ± 1 kcal/mol

Reactant: C=C(SC)C(=C)C(N)=O
Product: C=CC(=C)SC.N=C=O
Reaction energy: +16 ± 1 kcal/mol

Reactant: C=C(SC)C(=C)C(N)=O
Product: C=C1C(=O)NCC1SC
Reaction energy: -10 ± 1 kcal/mol

Reactant: C=C1B/C1=N\C(=O)Cl
Product: C=C=C1BOC(Cl)=N1
Reaction energy: -61 ± 1 kcal/mol

Reactant: CC(C)(N)/C(O)=C(/N)Cl
Product: CC(C)(N)C(O)=C=N.Cl
Reaction energy: +27 ± 1 kcal/mol

Reactant: CC(C)(N)/C(O)=C(/N)Cl
Product: CC(C)N.NC(Cl)=C=O
Reaction energy: +32 ± 1 kcal/mol

Reactant: COCO[C@@](C)(Cl)[C@@H](C)CN
Product: C=C(Cl)C(C)CN.COCO
Reaction energy: +18 ± 1 kcal/mol

Reactant: COCO[C@@](C)(Cl)[C@@H](C)CN
Product: C.C[C@@H](CN)[C@](C)(Cl)OC=O
Reaction energy: -13 ± 1 kcal/mol

Reactant: COCO[C@@](C)(Cl)[C@@H](C)CN
Product: C=N.CCC(C)(Cl)OCOC
Reaction energy: +25 ± 1 kcal/mol

Reactant: CC/C=C(/C)C(N)F
Product: CC/C=C(/C)C=N.F
Reaction energy: +11 ± 1 kcal/mol

Reactant: CC/C=C(/C)C(N)F
Product: C/C=C\C(C)=C\F.N
Reaction energy: +21 ± 1 kcal/mol

Reactant: CC/C=C(/C)C(N)F
Product: CCC[C@@]1(C)N[C@@H]1F
Reaction energy: +15 ± 1 kcal/mol

Reactant: CC/C=C(/C)C(N)F
Product: C[C@@H](C1CC1)[C@H](N)F
Reaction energy: +6 ± 1 kcal/mol

Reactant: CC1=COCSN1C
Product: C/N=C(\C)C=O.C=S
Reaction energy: +14 ± 1 kcal/mol

Reactant: CC1=COCSN1C
Product: C/N=C(\C)COC=S
Reaction energy: -6 ± 1 kcal/mol

Reactant: CC1=COCSN1C
Product: C=C1[CH-]OCS[NH+]1C
Reaction energy: +70 ± 1 kcal/mol

Reactant: CN[C@@H]1CNC[C@@H]1C(S)S
Product: CN[C@@H]1CNC[C@@H]1C=S.S
Reaction energy: +19 ± 1 kcal/mol

Reactant: CN[C@@H]1CNC[C@@H]1C(S)S
Product: CNC1CNC/C1=C/S.S
Reaction energy: +16 ± 1 kcal/mol

Reactant: CN[C@@H]1CNC[C@@H]1C(S)S
Product: CN.S[C@H]1S[C@@H]2CNC[C@H]12
Reaction energy: +13 ± 1 kcal/mol

Reactant: CN[C@@H]1CNC[C@@H]1C(S)S
Product: CN.SC(S)C1C=CNC1
Reaction energy: +14 ± 1 kcal/mol

Reactant: CN[C@@H]1CNC[C@@H]1C(S)S
Product: CN[C@@H]1CNC[C@H](S)[C@H]1S
Reaction energy: -8 ± 1 kcal/mol

Reactant: CN[C@@H]1CNC[C@@H]1C(S)S
Product: CNC1CCNC1.S=CS
Reaction energy: +16 ± 1 kcal/mol

Reactant: CN[C@@H]1CNC[C@@H]1C(S)S
Product: C/N=C/CNCCC(S)S
Reaction energy: +10 ± 1 kcal/mol

Reactant: CN[C@@H]1CNC[C@@H]1C(S)S
Product: CNC1CNC([SH+][CH-]S)C1
Reaction energy: +50 ± 1 kcal/mol

Reactant: C[C@@H](CO)[C@H]1C=CN1
Product: CC(/C=C/C=N)CO
Reaction energy: -16 ± 1 kcal/mol

Reactant: C[C@@H](CO)[C@H]1C=CN1
Product: CC(/C=C\C=N)CO
Reaction energy: -17 ± 1 kcal/mol

Reactant: C[C@@H](CO)[C@H]1C=CN1
Product: C[C@H]1CO[C@@H]2C[C@H]1N2
Reaction energy: -12 ± 1 kcal/mol

Reactant: C[C@@H](CO)[C@H]1C=CN1
Product: C[C@@H](CO)[C@H]1CC=N1
Reaction energy: -9 ± 1 kcal/mol

Reactant: C[C@@H](CO)[C@H]1C=CN1
Product: C=C(C)C1C=CN1.O
Reaction energy: +13 ± 1 kcal/mol

Reactant: B/C=C/[C@@H](N)[C@@H](C)CC
Product: C/C=C/C.[BH2-]=C/C=C\[NH3+]
Reaction energy: +51 ± 1 kcal/mol

Reactant: B/C=C/[C@@H](N)[C@@H](C)CC
Product: B/C=[C-]/[C@@H]([NH3+])[C@@H](C)CC
Reaction energy: +69 ± 1 kcal/mol

Reactant: B/C=C/[C@@H](N)[C@@H](C)CC
Product: BC[C@H]1N[C@H]1[C@@H](C)CC
Reaction energy: +14 ± 1 kcal/mol

Reactant: B/C=C/[C@@H](N)[C@@H](C)CC
Product: B[C@@H]1CC[C@H](C)[C@H](N)C1
Reaction energy: -13 ± 1 kcal/mol